Computed reactant, transition state and product (gas phase, no zero-point energy; ±2 kJ/mol)

C[O-].Cc1ccc(CCBr)cc1 → COCCc1ccc(C)cc1.[Br-] (substitution at carbon)

Start (Å)
C -0.0 1.2 -1.5
C 1.3 1.0 -2.0
Br 2.7 2.2 -1.2
C -0.2 0.9 -0.1
C -0.3 -0.5 0.3
C -0.4 -0.8 1.6
C -0.5 0.2 2.6
C -0.7 -0.2 4.1
C -0.5 1.5 2.3
C -0.3 1.9 0.9
H -0.7 0.6 -2.1
H -0.3 2.3 -1.7
H 1.4 1.1 -3.1
H 1.7 -0.0 -1.8
H -0.2 -1.2 -0.5
H -0.5 -1.8 1.9
H -1.5 -1.0 4.2
H -1.0 0.6 4.7
H 0.2 -0.7 4.5
H -0.6 2.3 3.0
H -0.3 2.9 0.7
C 0.2 -2.5 -3.4
O 0.0 -1.5 -2.5
H -0.1 -3.5 -3.1
H -0.4 -2.3 -4.4
H 1.3 -2.6 -3.8

Saddle point (Å), 14 kJ/mol above the start
C -0.3 1.1 -1.5
C 1.0 0.6 -2.1
Br 2.5 2.2 -1.7
C -0.4 0.8 -0.0
C -0.5 -0.6 0.3
C -0.6 -0.9 1.7
C -0.6 0.1 2.7
C -0.7 -0.3 4.1
C -0.5 1.4 2.3
C -0.4 1.8 1.0
H -1.1 0.7 -2.0
H -0.3 2.2 -1.6
H 1.1 0.7 -3.2
H 1.5 -0.2 -1.6
H -0.5 -1.3 -0.4
H -0.6 -1.9 2.0
H -1.4 -1.1 4.3
H -0.9 0.5 4.8
H 0.3 -0.7 4.5
H -0.5 2.2 3.1
H -0.3 2.8 0.7
C 0.7 -2.0 -3.5
O -0.2 -1.2 -2.6
H 0.3 -3.0 -3.6
H 0.7 -1.6 -4.5
H 1.7 -2.0 -3.1

Product (Å), -198 kJ/mol from the start
C -0.6 0.9 -1.7
C 0.7 0.4 -2.3
Br 1.7 3.8 -1.5
C -0.7 0.5 -0.2
C -1.4 -0.6 0.2
C -1.5 -0.9 1.6
C -0.8 -0.2 2.5
C -0.8 -0.6 4.0
C -0.0 0.9 2.1
C 0.0 1.2 0.7
H -1.5 0.5 -2.2
H -0.6 2.0 -1.8
H 0.8 0.8 -3.3
H 1.5 0.7 -1.8
H -2.0 -1.2 -0.5
H -2.1 -1.8 1.9
H -1.5 -1.4 4.1
H -1.2 0.3 4.6
H 0.1 -0.9 4.3
H 0.5 1.5 2.8
H 0.6 2.1 0.4
C 1.9 -1.5 -2.8
O 0.6 -1.0 -2.4
H 1.8 -2.6 -2.9
H 2.1 -1.2 -3.8
H 2.7 -1.3 -2.2

Bond lengths, start to saddle to product (Å; atoms in order): C2–Br3 1.99, 2.23, 3.65; C2–O23 2.85, 2.24, 1.42


COC(C)Br → Br.C=COC (loss of hydrogen bromide)

Start (Å)
C -1.0 -1.2 -0.9
C 0.2 -0.5 -0.2
Br 1.6 -0.1 -1.6
O -0.3 0.7 0.3
C 0.6 1.5 1.1
H -1.4 -0.7 -1.6
H -1.7 -1.5 -0.1
H -0.6 -2.2 -1.3
H 0.7 -1.0 0.5
H 0.0 2.3 1.5
H 1.4 1.8 0.5
H 1.0 0.8 1.9

Saddle point (Å), 160 kJ/mol above the start
C -0.9 -1.5 -0.2
C 0.1 -0.6 0.3
Br -0.2 0.4 -2.6
O -0.3 0.5 0.8
C 0.6 1.6 0.8
H -0.5 -2.5 -0.3
H -1.9 -1.4 0.1
H -0.7 -1.0 -1.3
H 1.1 -0.7 0.1
H 1.6 1.3 1.0
H 0.6 2.0 -0.3
H 0.3 2.4 1.5

Product (Å), 89 kJ/mol from the start
C -0.8 -1.7 0.1
C 0.0 -0.7 0.4
Br -0.6 0.7 -3.0
O -0.3 0.5 0.9
C 0.7 1.5 0.8
H -0.5 -2.6 -0.3
H -1.9 -1.5 0.2
H -0.7 -0.2 -1.9
H 1.1 -0.8 0.2
H 1.6 1.2 1.4
H 0.9 1.7 -0.2
H 0.3 2.4 1.3

Bond lengths, start to saddle to product (Å; atoms in order): C1–H8 1.09, 1.25, 2.42; C2–Br3 2.01, 3.06, 3.67; Br3–H8 2.97, 1.95, 1.43


C[C@@H](S)[C@H](Cl)CPO → C[C@H](Cl)[C@@H](S)CPO

Start (Å)
C -2.1 0.4 -0.7
C -0.7 1.0 -0.9
S -0.4 2.5 0.0
C 0.4 -0.1 -0.7
Cl 0.3 -1.3 -1.9
C 0.4 -0.7 0.7
P 1.8 -1.8 1.0
O 2.9 -0.6 1.2
H -2.3 0.2 0.4
H -2.3 -0.5 -1.2
H -2.9 1.2 -0.9
H -0.6 1.3 -1.9
H -0.8 2.1 1.2
H 1.3 0.4 -0.8
H -0.5 -1.3 0.8
H 0.3 0.1 1.5
H 1.5 -2.0 2.4
H 3.8 -0.9 0.8

Saddle point (Å), 201 kJ/mol above the start
C -2.2 0.3 -0.8
C -0.8 0.7 -1.1
S -0.2 2.3 0.1
C 0.4 0.4 -0.3
Cl 0.1 -1.6 -2.1
C 0.4 -0.5 0.9
P 1.8 -1.6 0.9
O 3.0 -0.5 1.2
H -2.3 0.1 0.3
H -2.3 -0.7 -1.3
H -2.9 1.0 -1.1
H -0.6 1.0 -2.1
H -1.0 2.0 1.1
H 1.3 0.5 -0.8
H -0.5 -1.1 1.0
H 0.5 0.1 1.8
H 1.6 -2.0 2.3
H 3.8 -0.6 0.7

Product (Å), 12 kJ/mol from the start
C -2.2 -0.1 -0.8
C -0.7 0.0 -1.3
S -0.0 2.3 0.0
C 0.3 0.6 -0.3
Cl -0.2 -1.6 -1.8
C 0.4 -0.3 1.0
P 2.0 -1.3 1.0
O 3.0 -0.2 1.4
H -2.3 -0.7 0.0
H -2.8 -0.5 -1.6
H -2.5 0.9 -0.6
H -0.7 0.6 -2.2
H -1.1 2.1 0.8
H 1.2 0.6 -0.8
H -0.4 -1.0 1.1
H 0.5 0.4 1.8
H 1.7 -1.9 2.3
H 3.8 -0.2 0.9

Bond lengths, start to saddle to product (Å; atoms in order): C2–S3 1.82, 2.04, 2.75; C4–Cl5 1.80, 2.68, 2.71; C2–Cl5 2.71, 2.64, 1.80; S3–C4 2.76, 2.02, 1.82